Calculated barriers for different R in [R]C(=C)C (loss of methane) (gas phase, no zero-point energy; products apart; closed-shell steps only; lowest routes found; ±0.5 kcal/mol)

R = chloro: C=C(C)Cl → C.C#CCl

barrier, reaction energy (kcal/mol)
cyclopropyl: 117, 34
chloromethyl: 117, 38
fluoromethyl: 119, 38
difluoromethyl: 119, 42
bromo: 119, 44
chloro: 121, 45
fluoro: 124, 56